Lowest calculated barriers found (gas phase, electronic energies; products apart)

# C=CC(C)C(C)(C)S
→ C/C=C\C.CC(C)=S: barrier 171 ± 2 kJ/mol, reaction energy 72 ± 2 kJ/mol
→ C[C@H]1SC(C)(C)[C@@H]1C: barrier 221 ± 9 kJ/mol, reaction energy -38 ± 2 kJ/mol
→ CC1CCSC1(C)C: barrier 244 ± 9 kJ/mol, reaction energy -85 ± 2 kJ/mol
→ C/C=C\C.C=C(C)S: barrier 255 ± 2 kJ/mol, reaction energy 90 ± 2 kJ/mol
→ C=CC(C)C(=C)C.S: barrier 270 ± 3 kJ/mol, reaction energy 85 ± 2 kJ/mol
→ C=CCC.CC(C)=S: barrier 302 ± 2 kJ/mol, reaction energy 78 ± 2 kJ/mol
→ C.C=CC(C)C(C)=S: barrier 364 ± 9 kJ/mol, reaction energy 65 ± 2 kJ/mol
→ C[C@H]1C[C@@](C)(S)[C@@H]1C: barrier 402 ± 2 kJ/mol, reaction energy -4 ± 2 kJ/mol

---

# C=CC1=CC2C=CC(O[SiH3])=C12
→ C=CC1=C[C@H]2C=C[C-]([O+]=[SiH2])[C@@H]12: barrier 160 ± 3 kJ/mol, reaction energy 95 ± 3 kJ/mol
→ C=CC1=C2[C@H]3CC=C(O[SiH3])[C@@]123: barrier 315 ± 3 kJ/mol, reaction energy 121 ± 3 kJ/mol

---

# C=C(BOC)OC(=O)O
→ COBC(C)=O.O=C=O: barrier 154 ± 3 kJ/mol, reaction energy -41 ± 3 kJ/mol
→ C=C1OC(O)OB1OC: barrier 163 ± 3 kJ/mol, reaction energy -109 ± 3 kJ/mol
→ C=C(O)BOC.O=C=O: barrier 171 ± 3 kJ/mol, reaction energy -38 ± 3 kJ/mol
→ C=C(OC=O)B(O)OC: barrier 184 ± 3 kJ/mol, reaction energy -134 ± 3 kJ/mol
→ C#CBOC.O=C(O)O: barrier 218 ± 3 kJ/mol, reaction energy 84 ± 3 kJ/mol
→ COBCC=O.O=C=O: barrier 237 ± 3 kJ/mol, reaction energy -54 ± 3 kJ/mol